Calculated relative energies of isomers, kcal/mol (electronic energies, gas phase; best shapes found; ±0.5 kcal/mol)

| isomer | energy |
|---|---|
| C=C(CO)C(=O)Cl | 0.0 |
| CC1(C(=O)Cl)CO1 | 10.5 |
| C=C1COC1(O)Cl | 23.1 |
| OCC1=C(Cl)OC1 | 35.9 |

---

| isomer | energy |
|---|---|
| CSCC(C)(C)C=O | 0.0 |
| CSC/C(C)=C(\C)O | 3.5 |
| C=C(CSC)C(C)O | 8.2 |
| C=CC(C)(O)CSC | 8.4 |
| CSCC(C)/C=C/O | 9.5 |
| CSC[C@@]1(C)C[C@@H]1O | 17.4 |

---

| isomer | energy |
|---|---|
| Cc1[nH]nc(O)c1N=O | 0.0 |
| CC(=N)/N=C(/O)C#[N+][O-] | 14.3 |
| CC12NN1C(O)=C2N=O | 75.3 |

---

| isomer | energy |
|---|---|
| O=C/N=C(\O)OO | 0.0 |
| OC1=NC(O)OO1 | 3.9 |
| O=C=NC(O)OO | 4.6 |

---

| isomer | energy |
|---|---|
| C1=NC=NCN1 | 0.0 |
| C1=N[C@@H]2N[C@@H]2N1 | 17.0 |
| [C-]#[N+]CNC=N | 18.2 |
| C=N/C=N\C=N | 21.6 |
| C1=N[CH-][NH+]=CN1 | 38.7 |
| C1=NCN2CN12 | 42.9 |

---

| isomer | energy |
|---|---|
| O=C(O)CC1CC(=O)OC1=O | 0.0 |
| O=C1CC(C(=O)O)CC(=O)O1 | 5.1 |
| O=C(O)CC1=C(O)OC(=O)C1 | 18.0 |
| O=C(O)CC1C=C(O)OC1=O | 21.4 |
| O=C=CC(CC(=O)O)C(=O)O | 25.4 |
| O=C=C(CC(=O)O)CC(=O)O | 25.7 |
| C=C(O)OC(=O)/C=C/C(=O)O | 40.9 |
| O=C1CC2=C(O1)OC(O)(O)C2 | 41.0 |
| O=C1C[C@@H]2C=C(O)O[C@@]2(O)O1 | 53.0 |

---

| isomer | energy |
|---|---|
| COCC(C)C(=O)C=C=O | 0.0 |
| C[C@@]12COC[C@]1(O)C=C2O | 7.1 |
| COCC1(C)C(=O)C=C1O | 7.6 |
| COC/C(C)=C(/O)C=C=O | 14.9 |
| CO/C=C(\C)C(O)C=C=O | 18.2 |

---

| isomer | energy |
|---|---|
| CO[C@@H]1[C@@H]2CC[C@@](C)(C2)[C@H]1O | 0.0 |
| COC[C@@H]1CC[C@](C)(C=O)C1 | 5.8 |
| C=C1C[C@@H](CC)[C@@H](OC)[C@@H]1O | 16.9 |

---

| isomer | energy |
|---|---|
| C[C@@]12NCP(O[C@H](CN)O1)O2 | 0.0 |
| C[C@@]12NC[C@@H](OP(CN)O1)O2 | 7.2 |
| C=C1NCC(O)OP(CN)O1 | 18.4 |
| CC(=O)OC(CN)O/P=C\N | 22.3 |
| C=C1OC(CN)OP(CN)O1 | 28.7 |
| C=C(O/P=C/N)OC(O)CN | 54.8 |

---

| isomer | energy |
|---|---|
| C=NCC(=N)Cl | 0.0 |
| C=C(Cl)/N=N/C | 21.5 |
| CN1CC(Cl)=N1 | 29.9 |
| C[N+]1=CC(Cl)[N-]1 | 55.2 |